Loss of ethanol: 7 computed examples (gas phase, electronic energies; products apart; closed-shell steps only)

(barrier, reaction energy; kcal/mol)
C=C(C)OCC>>C#CC.CCO  82.4 ± 0.2  +34.8 ± 0.3
CCC(=N)CCO>>CCC#N.CCO  102.5 ± 0.5  +8.2 ± 0.5
CCC(=N)CCO>>CC=C=N.CCO  108.2 ± 0.5  +35.7 ± 0.5
C=C(C)OCC>>C=C=C.CCO  84.1 ± 0.2  +36.2 ± 0.3
CCO[C@]1(NN)NN[C@@H]1F>>CCO.N/N=C1\NNC1F  58.1 ± 0.7  +9.7 ± 0.7
CCOC(PC)SC>>C/P=C\SC.CCO  53.5 ± 0.6  +10.2 ± 0.6
CCOC(C)COP>>C=CCOP.CCO  71.2 ± 0.6  +19.8 ± 0.6